[1,2] shift of a group: 6 computed examples (gas phase, no zero-point energy; closed-shell steps only; ±4 kJ/mol)

barrier, reaction energy in kJ/mol
- CB1C(=O)CN1C → CN1C[B-]1(C)C#[O+]: 146, 86
- O=[N+]([O-])c1ccc(C(F)(F)F)cc1 → O=NOc1ccc(C(F)(F)F)cc1: 266, 1
- NC(=O)c1ccc([N+](=O)[O-])cc1 → NC(=O)c1ccc(ON=O)cc1: 267, 3
- C[Si](C)(C)c1ccc([N+](=O)[O-])cc1 → C[Si](C)(C)c1ccc(ON=O)cc1: 270, 8
- O=[N+]([O-])c1ccc(CCl)cc1 → O=NOc1ccc(CCl)cc1: 270, 6
- O=NOc1ccc([N+](=O)[O-])cc1 → O=NOc1ccc(ON=O)cc1: 275, 8